Retro-[2+2] cycloaddition, calculated (electronic energies, gas phase; products apart; closed-shell steps only)

barrier, reaction energy in kJ/mol
OC1CCO1 → C=C.O=CO: 222 ± 1, -30 ± 1
O=C(O)C1CCO1 → C=CC(=O)O.C=O: 248 ± 8, 38 ± 1
Fc1ccc(C2CCO2)cc1 → C=C.O=Cc1ccc(F)cc1: 256 ± 3, 14 ± 3
C1CC(C2CC2)O1 → C=C.O=CC1CC1: 258 ± 1, 17 ± 1
OCC1CCO1 → C=C.O=CCO: 275 ± 1, 32 ± 1
FCC1CCO1 → C=C.O=CCF: 278 ± 2, 41 ± 2